Computed reactions and their energies (gas phase, no zero-point energy; reactants and products apart; from a machine-learned potential)

CSC(F)(CO)C(C)(C)Br

| product | reaction energy (kcal/mol) |
|---|---|
| Br.C=C(C)C(F)(CO)SC | 18.9 ± 0.7 |
| CS/C(=C\O)C(C)(C)Br.F | 3.6 ± 0.7 |
| CC(C)(Br)/C(F)=C/O.CS | 18.4 ± 0.7 |
| CC(C)(Br)/C(F)=C\O.CS | 24.1 ± 0.7 |
| COCC(F)(S)C(C)(C)Br | 9.0 ± 0.7 |
| CC(C)(Br)C(=S)CO.CF | 20.3 ± 0.7 |
| C=O.CSC(F)C(C)(C)Br | 18.4 ± 0.7 |

C[SiH2]OCNCC1(C)BN1

| product | reaction energy (kcal/mol) |
|---|---|
| C[SiH2]OCNCC(C)B=N | -31.0 ± 0.7 |
| C=NCC1(C)BN1.C[SiH2]O | 12.8 ± 0.7 |
| C[SiH2]OCN/C=C(/C)BN | -43.6 ± 0.7 |

CC1C=NPO1

| product | reaction energy (kcal/mol) |
|---|---|
| Cc1cnpo1.[H][H] | 8.7 ± 0.4 |
| CC(=O)CN=P | 24.5 ± 0.4 |
| CC1[CH-][NH+]=PO1 | 22.7 ± 0.4 |
| CC1CN=PO1 | -8.9 ± 0.4 |
| CC(C=O)N=P | 29.7 ± 0.4 |

C#CCC1C[S+]1[BH-](C)C

| product | reaction energy (kcal/mol) |
|---|---|
| C#CCCCSB(C)C | -40.7 ± 0.6 |
| C#CCC(CC)SBC | -31.4 ± 0.6 |

CC(=O)NCC(=S)C(C)(C)C

| product | reaction energy (kcal/mol) |
|---|---|
| C/C(O)=[NH+]/C=C(\[S-])C(C)(C)C | 22.3 ± 0.8 |
| CC1=NCC(S)(C(C)(C)C)O1 | 3.1 ± 0.8 |
| C/C(O)=N/CC(=S)C(C)(C)C | 13.5 ± 0.8 |
| CC(=O)N1CC1(S)C(C)(C)C | 21.4 ± 0.8 |
| C=C(SOC(C)=N)C(C)(C)C | 29.7 ± 0.8 |
| C=NC(C)=O.CC(C)(C)C=S | 35.8 ± 0.8 |

Br[BH-]1C=[O+]CC1.CO[SiH3]

| product | reaction energy (kcal/mol) |
|---|---|
| CO[SiH2][O+]1CC[BH-](Br)C1 | -32.4 ± 0.6 |

S=CCC1CO1

| product | reaction energy (kcal/mol) |
|---|---|
| C=CSCC=O | -20.4 ± 0.4 |
| OC/C=C\C=S | -13.3 ± 0.4 |
| OC/C=C/C=S | -15.6 ± 0.4 |
| C1S[C@H]2C[C@@H]1O2 | -12.3 ± 0.4 |
| C1OS[C@H]2C[C@@H]12 | -3.2 ± 0.4 |
| S/C=C/C1CO1 | -0.3 ± 0.4 |
| CC(=O)CC=S | -28.2 ± 0.4 |
| O=CCCC=S | -23.5 ± 0.4 |

O=C(O)CC(=S)Cc1ccc(F)cc1

| product | reaction energy (kcal/mol) |
|---|---|
| O=C(O)C/C(S)=C\c1ccc(F)cc1 | 1.5 ± 1.0 |
| O=C(O)/C=C1\C[C@H]2C=CC(F)=C[C@@H]2S1 | 16.9 ± 1.0 |
| O=C1CC(=S)C[C@H]2C=CC(F)=C[C@@H]2O1 | 33.1 ± 1.0 |
| O.O=C=CC(=S)Cc1ccc(F)cc1 | 28.8 ± 1.0 |